C=C(C)N with 10 partners: lowest calculated barriers found (gas phase, electronic energies; relative to separate molecules; closed-shell steps only; machine-learned potential)

| partner | products | barrier (kJ/mol) | reaction energy (kJ/mol) |
|---|---|---|---|
| ozone | CC1(N)COOO1 | -5 ± 2 | -247 ± 2 |
| hydrogen cyanide | CC(=N)CC=N | 96 ± 2 | -48 ± 2 |
| hydrogen fluoride | CC(C)(N)F | 99 ± 2 | -85 ± 1 |
| 1,3-butadiene | CC1(N)CC=CCC1 | 105 ± 2 | -163 ± 2 |
| imidazole | CC(C)(N)n1ccnc1 | 107 ± 3 | -82 ± 3 |
| 2-methoxybutadiene | COC1=CCCC(C)(N)C1 | 108 ± 3 | -167 ± 3 |
| isoprene | CC1=CCCC(C)(N)C1 | 108 ± 3 | -164 ± 3 |
| hydroxylamine | CC(C)(N)ON | 155 ± 2 | -89 ± 2 |
| water | CC(C)(N)O | 173 ± 1 | -65 ± 1 |
| hydrazine | CC(C)(N)NN | 213 ± 2 | -88 ± 2 |